Computed activation energies (gas phase, electronic energies; relative to separate molecules; closed-shell steps only; machine-learned potential, ±0.7 kcal/mol)

Start: C/C=C(\C)SN.CP(C)CON
* C.C/C(=C\CP(C)CON)SN, barrier 121.0 kcal/mol


Start: CC(N)(S)OC1=CNOCO1
* C=O.CC(N)(S)OC(=O)C=N, barrier 12.8 kcal/mol  (retro-[4+2] cycloaddition)
* CC(N)=S.O=C1CNOCO1, barrier 17.5 kcal/mol
* CC(=N)S.O=C1CNOCO1, barrier 22.0 kcal/mol
* CC(N)=S.OC1=CNOCO1, barrier 26.7 kcal/mol


Start: C[C@H]1N[C@@]2(O)O[C@@H](F)N1O2
* C[C@H]1NC(=O)ON1[C@@H](O)F, barrier 28.7 kcal/mol
* C[C@H]1N=C(O)ON1[C@@H](O)F, barrier 31.4 kcal/mol
* C[C@H]1NC(=O)O[C@@H](F)N1O, barrier 44.9 kcal/mol
* C[C@@H](N)N1OC(=O)O[C@H]1F, barrier 59.0 kcal/mol


Start: C=C(Br)N=C=N.CSSNC=S
* CSSNC1CC(Br)=NC(=N)S1, barrier 25.7 kcal/mol  ([4+2] cycloaddition)


Start: N=NCCCN=C=S
* N/N=C/CCN=C=S, barrier 65.3 kcal/mol  ([1,3] hydrogen shift)
* C=CCN=N.N=C=S, barrier 71.7 kcal/mol


Start: CC1=C=C(Cl)OCN1
* C=[NH+]C(C)=C=C([O-])Cl, barrier 5.8 kcal/mol  (ring opening)
* C=O.CC(=N)C#CCl, barrier 29.4 kcal/mol  (retro-[4+2] cycloaddition)